Easiest reactions found, calculated (gas phase, no zero-point energy; products apart; from a machine-learned potential, ±0.6 kcal/mol)

Start: CNC1(C)N=CNPN1

| product | reaction energy (kcal/mol) | barrier (kcal/mol) |
|---|---|---|
| C[NH2+]C1(C)N=CNP[N-]1 | 26.9 | 39.6 |
| CC1=NPNC=N1.CN | 13.5 | 45.0 |
| C=N.CC1=NCNPN1 | 18.9 | 48.4 |
| CNC(C)(N=P)/N=C\N | 29.3 | 67.4 |
| C.CNC1=NC=NPN1 | 2.3 | 70.0 |